[1,2] hydrogen shift, calculated (gas phase, no zero-point energy; closed-shell steps only)

(barrier, reaction energy; kcal/mol)
- CC1=C(Br)/C(=[O+]/Br)O[BH2-]1 → CC1BOC(OBr)=C1Br: 14.1 ± 0.7, -8.9 ± 0.6
- C=CC(N=O)SCC → C=C/C(=[NH+]\[O-])SCC: 45.9 ± 0.6, -12.3 ± 0.6
- CCc1ccsn1 → CCC1=CC#[SH]=N1: 85.0 ± 0.5, 75.2 ± 0.5
- [BH3-][N+]#C/C=C/C(C)=O → B[NH+]=C=C/C=C(\C)[O-]: 51.3 ± 0.6, 21.5 ± 0.6
- CCC/N=C/NC → CCC/N=[C-]/[NH2+]C: 86.0 ± 0.5, 50.7 ± 0.5
- N#CCC1=CNO1 → N#CCC1[C]NO1: 62.1 ± 0.5, 27.5 ± 0.5
- N=C1CCN1O → N=C1CC[NH+]1[O-]: 55.8 ± 0.4, 24.5 ± 0.4
- COC(C)(C)C → [CH2-][OH+]C(C)(C)C: 86.7 ± 0.2, 80.8 ± 0.3
- CCC1(COC)CN1S → CCC1(COC)C[NH+]1[S-]: 44.6 ± 0.6, 5.1 ± 0.7
- [OH+]=C1CCOCO1 → [OH+]=C1CC[OH+][CH-]O1: 91.3 ± 0.3, 76.7 ± 0.3